Calculated relative energies of isomers, kJ/mol (gas phase, no zero-point energy; best shapes found; ±3 kJ/mol)

isomer,energy
C/N=N/C(O)NC1CC1,0
C/N=N/C(NO)C1CC1,138
C=NNC(NO)C1CC1,140
C/[NH+]=N/C(N[O-])C1CC1,221

---

isomer,energy
FC1=NOCc2c1c[nH]c2F,0
FC1=NCC2=C1CON=C2F,28
FC1=NOCC2=C1C=NC2F,69
FC1=NOC=C2[C-](F)[NH+]=CC21,208

---

isomer,energy
O=C1C[C@H]2C=CC[C@@H]1N2,0
NC1CC=CC=CC1=O,29
NC1C=CC=CCC1=O,33
NC1C=CC=CC(=O)C1,34
N[C@]12CC=C[C@H]1CC2=O,55
O=C1CCC=C[C@H]2N[C@@H]12,94

---

isomer,energy
BC(C=O)C(=N)N,0
B[C@]1(C=O)N[C@H]1N,81
BC1=CONC1N,148
B/C(C=N)=C/ON,203

---

isomer,energy
CBC(C=O)CC#N,0
BC(CC#N)C(C)=O,24
C[BH2-]C(C#[O+])CC#N,108
C[BH-]1N[C]CC1C#[O+],134

---

isomer,energy
OC[C@@]12O[C@H](Cl)C[C@@H]1P2,0
OC[C@]1(P)C=C[C@@H](Cl)O1,5
O/C=C(P)\C=C/C(O)Cl,14
P[C@@]12CO[C@@H]1C[C@@H](Cl)O2,46